Retro-[2+2] cycloaddition, calculated reaction energy and barrier (electronic energies, gas phase; products apart; closed-shell steps only)

reaction energy, barrier in kcal/mol
C=C(C)[C@]1(CBr)O[C@H](C)O1>>C=C(C)C(=O)CBr.CC=O  -2.8 ± 0.7  36.3 ± 0.7
CC(=O)N1NC(=O)S1>>CC(=O)N=N.O=C=S  -4.4 ± 0.6  39.7 ± 2.1
N[C@@H]1OC[C@]1(Br)CCC=O>>C=O.N/C=C(/Br)CCC=O  +18.4 ± 0.7  46.8 ± 0.7
C[C@@H]1O[C@]2(N)[C@@H](F)[C@]12C>>CC1=C(N)C1F.CC=O  +13.3 ± 0.6  50.5 ± 0.6
C=C[C@@H]1C[C@@H](O)P1>>C=CC=C.OC=P  +21.1 ± 0.5  51.3 ± 2.1
C=C(CC)[C@@H]1[C@@H](C)N[C@H]1OC>>C=C(/C=C/OC)CC.CC=N  +12.0 ± 0.8  63.0 ± 2.1
CC1(C)NCC1Cl>>C=N.CC(C)=CCl  +16.5 ± 0.5  63.5 ± 2.1
CC1CC(/C=C\O)=N1>>C=CC.N#C/C=C\O  +9.1 ± 0.6  66.2 ± 2.1
NC(=S)[C@@H]1CO[C@@H]1N=O>>C=O.NC(=S)/C=C\N=O  +6.9 ± 0.6  67.0 ± 2.1
C=C(SCC)C1(C)COC1>>C=C(C)C(=C)SCC.C=O  +7.0 ± 0.7  67.3 ± 0.7
C[C@@]1([C@@H](S)C=N)CCO1>>C=C.CC(=O)C(S)C=N  +7.4 ± 0.6  68.2 ± 0.6
C=N[C@@H](ON)C1=C[C@@H](C)O1>>C#CC(N=C)ON.CC=O  +20.1 ± 0.7  74.4 ± 0.7